Calculated reactions, lowest barriers found (electronic energies, gas phase; reactants and products apart; closed-shell steps only)

Reactant: CSCC(O)C#CN
Product: CSCC=C=C=N.O
Reaction energy: 12.5 ± 0.6 kcal/mol
Barrier: 58.0 ± 0.6 kcal/mol

Reactant: CSCC(O)C#CN
Product: CSCC=C=C(N)O
Reaction energy: -6.5 ± 0.6 kcal/mol
Barrier: 62.9 ± 0.6 kcal/mol

Reactant: CSCC(O)C#CN
Product: CS/C=C/C#CN.O
Reaction energy: 9.8 ± 0.6 kcal/mol
Barrier: 66.6 ± 0.6 kcal/mol

Reactant: CSCC(O)C#CN
Product: C#CN.CSCC=O
Reaction energy: 15.6 ± 0.6 kcal/mol
Barrier: 68.1 ± 0.6 kcal/mol

Reactant: CSCC(O)C#CN
Product: CSCC(O)C=C=N
Reaction energy: -13.3 ± 0.6 kcal/mol
Barrier: 74.2 ± 0.6 kcal/mol

Reactant: CSCC(O)C#CN
Product: CSC.NC#CC=O
Reaction energy: 13.2 ± 0.6 kcal/mol
Barrier: 86.9 ± 2.1 kcal/mol

Reactant: C/C=C/C(C)=C\O
Product: CC1=C[C@@H](C)[C@H]1O
Reaction energy: 11.2 ± 0.3 kcal/mol
Barrier: 55.0 ± 0.3 kcal/mol

Reactant: C/C=C/C(C)=C\O
Product: CC/C=C(\C)C=O
Reaction energy: -8.3 ± 0.3 kcal/mol
Barrier: 60.4 ± 0.3 kcal/mol

Reactant: C/C=C/C(C)=C\O
Product: CC/C=C1\CC1O
Reaction energy: 27.5 ± 0.3 kcal/mol
Barrier: 74.6 ± 2.0 kcal/mol

Reactant: C=C=CCCP.O=c1ocns1
Product: OC1(CC#CCCP)OC=NS1
Reaction energy: -2.3 ± 0.8 kcal/mol
Barrier: 42.9 ± 0.9 kcal/mol

Reactant: C=C=CCCP.O=c1ocns1
Product: C#C[C@@H](CCP)[C@@]1(O)OC=NS1
Reaction energy: 0.2 ± 0.8 kcal/mol
Barrier: 44.8 ± 0.9 kcal/mol

Reactant: C=C=CCCP.O=c1ocns1
Product: C=C(/C=C\CP)C1(O)OC=NS1
Reaction energy: -13.5 ± 0.8 kcal/mol
Barrier: 45.4 ± 0.8 kcal/mol

Reactant: C=C=CCCP.O=c1ocns1
Product: C#C[C@@H](CCP)[C@@H]1NSC(=O)O1
Reaction energy: -8.6 ± 0.8 kcal/mol
Barrier: 46.3 ± 0.9 kcal/mol

Reactant: C=C=CCCP.O=c1ocns1
Product: C#C[C@@H](CCP)O[C@@H]1OC=NS1
Reaction energy: 15.4 ± 0.8 kcal/mol
Barrier: 59.3 ± 0.8 kcal/mol

Reactant: C=C=CCCP.O=c1ocns1
Product: C#C[C@@H](CCP)O[C@H]1OC=NS1
Reaction energy: 13.0 ± 0.8 kcal/mol
Barrier: 59.8 ± 0.9 kcal/mol

Reactant: C=C=CCCP.O=c1ocns1
Product: C=C=CCCPOC1OC=NS1
Reaction energy: -4.6 ± 0.8 kcal/mol
Barrier: 65.8 ± 0.8 kcal/mol

Reactant: C=NB(C)CC.N=C(F)C1=CC1
Product: CCB(C)N1CNC(F)=C2CC21
Reaction energy: -35.3 ± 0.9 kcal/mol
Barrier: 23.9 ± 0.8 kcal/mol

Reactant: C=NB(C)CC.N=C(F)C1=CC1
Product: C=NB(C)CCC1C/C1=C(/N)F
Reaction energy: -30.5 ± 0.8 kcal/mol
Barrier: 56.0 ± 0.8 kcal/mol

Reactant: C=NB(C)CC.N=C(F)C1=CC1
Product: C=NB(CC)N/C(F)=C1\CC1C
Reaction energy: -50.0 ± 0.8 kcal/mol
Barrier: 69.6 ± 0.9 kcal/mol

Reactant: C=NB(C)CC.N=C(F)C1=CC1
Product: CC[B-]1(C)C[NH+]1C1(C(=N)F)C=C1
Reaction energy: -0.6 ± 0.9 kcal/mol
Barrier: 80.4 ± 0.9 kcal/mol